Lowest calculated barriers found (gas phase, no zero-point energy; relative to the pair in contact; products in contact; from a machine-learned potential, ±3 kJ/mol)

Start: O/C=C/c1ccc(F)cc1.[Br-]

| product | reaction energy (kJ/mol) | barrier (kJ/mol) | kind |
|---|---|---|---|
| O=CCc1ccc(F)cc1.[Br-] | -2 | 148 | hydrogen shift, carried by another molecule |